Loss of formic acid: 6 computed examples (electronic energies, gas phase; products apart; closed-shell steps only; from a machine-learned potential, ±1.3 kJ/mol)

barrier, reaction energy in kJ/mol
CC(C)(O)OC=O | CC(C)=O.O=CO | 79 | +41
O=COC1CCCC1=O | O=C1C=CCC1.O=CO | 218 | +34
C=CC(CC)C(O)O | C=CCCC.O=CO | 339 | 0
C=C(O)COCO | C=C(C)O.O=CO | 211 | -53
C=CC(CC)C(O)O | C/C=C/CC.O=CO | 171 | -9
CC(C)(O)OC=O | C=C(C)O.O=CO | 178 | +87